Easiest reactions found, calculated (gas phase, electronic energies; reactants and products apart; machine-learned potential, ±2 kJ/mol)

Start: CCC(=C=N)C(C)S

| product | barrier (kJ/mol) | reaction energy (kJ/mol) |
|---|---|---|
| C/C=C(\C#N)CC.S | 174 | -40 |
| CC=S.CCC#CN | 191 | 145 |
| C=C.CC(S)C#CN | 269 | 168 |
| CC[C@]1([C@@H](C)S)C=N1 | 272 | 65 |

Start: CSCC12N=S1N2N.NC1=CCO1

| product | barrier (kJ/mol) | reaction energy (kJ/mol) |
|---|---|---|
| CSCC1=NSN(N)[C@]2(N)OC[C@H]12 | 147 | -198 |
| CSC[C@H]1N(N)SN1[C@@H]1COC1=N | 181 | -79 |